Easiest reactions found, calculated (gas phase, electronic energies; relative to separate molecules; closed-shell steps only; machine-learned potential, ±0.5 kcal/mol)

reaction, barrier, reaction energy (kcal/mol)
CC#CCF.NO>>C/C=C(\CF)ON  52.2  -29.0